Computed reactions and their energies (gas phase, electronic energies; products apart; machine-learned potential, ±4 kJ/mol)

C(=C/Oc1ccccc1)/C=N\S([CH3:1])=[O:2] → C(=C/Oc1ccccc1)/C=N\[S+]([CH2-:1])[OH:2] ([1,3] hydrogen shift): broken C1–H3; formed O2–H3; energy change 144 kJ/mol

O=[S:2](/[N:1]=C\C=C/Oc1ccccc1)[CH3:3] → C(/C=C\Oc1ccccc1)=[NH:1].O=[S:2]=[CH2:3] (fragmentation): broken N1–S2, C3–H4; formed N1–H4; energy change 73 kJ/mol

CS(/N=[CH:3]\[CH:2]=[CH:1]/Oc1ccccc1)=[O:4] → CS1=N[CH:3]2[CH:1](Oc3ccccc3)[CH:2]2[O:4]1 (rearrangement): formed C1–C3, C2–O4; energy change 141 kJ/mol

C(=N/S([CH3:3])=[O:4])/[CH:2]=[CH:1]\Oc1ccccc1 → C1=N[S+]([CH2-:3])[O:4][CH:2]1[CH2:1]Oc1ccccc1 (rearrangement): broken C3–H5; formed C1–H5, C2–O4; energy change 94 kJ/mol